Calculated reactions, lowest barriers found (electronic energies, gas phase; reactants and products apart; closed-shell steps only; machine-learned potential)

Start: C1=CCPC1.N=C=NC1CN1
* N=C(/N=C1\CN1)C1CCPC1, Ea = 42 ± 1 kcal/mol   reaction energy -16 ± 1 kcal/mol  (addition)
* N=C1N=CNC[C@@H]2CPC[C@H]12, Ea = 46 ± 1 kcal/mol   reaction energy -53 ± 1 kcal/mol
* N=CN(C1CN1)P1CC=CC1, Ea = 47 ± 1 kcal/mol   reaction energy -27 ± 1 kcal/mol  (addition)
* N=CN([C@@H]1C=CPC1)[C@H]1CN1, Ea = 51 ± 1 kcal/mol   reaction energy -16 ± 1 kcal/mol  (addition)
* C1=CCP(N/C=N/C2CN2)C1, Ea = 57 ± 1 kcal/mol   reaction energy -31 ± 1 kcal/mol  (addition)

Start: C=C(O)OCF.N#CCC=N
* N=CCC(=N)CC(=O)OCF, Ea = 14 ± 1 kcal/mol   reaction energy -31 ± 1 kcal/mol  (addition)

Start: CCCC(CCS)NC
* C=S.CCCC(C)NC, Ea = 88 ± 1 kcal/mol   reaction energy +26 ± 1 kcal/mol
* C=C(CCC)NC.CS, Ea = 89 ± 2 kcal/mol   reaction energy +16 ± 1 kcal/mol  (loss of methanethiol)
* CCC/C=N\C.CCS, Ea = 92 ± 2 kcal/mol   reaction energy +18 ± 1 kcal/mol
* C=C.CNC(C)CCS, Ea = 96 ± 2 kcal/mol   reaction energy +25 ± 1 kcal/mol  (loss of ethylene)
* CCC/C=N/C.CCS, Ea = 101 ± 1 kcal/mol   reaction energy +14 ± 1 kcal/mol

Start: C/C(O)=C/C(S)CS
* CC(=O)/C=C/CS.S, Ea = 33 ± 1 kcal/mol   reaction energy +11 ± 1 kcal/mol  (loss of hydrogen sulfide)
* C[C@@]1(O)C[C@H](S)CS1, Ea = 53 ± 1 kcal/mol   reaction energy -15 ± 1 kcal/mol
* C=C(O)/C=C\CS.S, Ea = 62 ± 1 kcal/mol   reaction energy +23 ± 1 kcal/mol  (loss of hydrogen sulfide)
* CC(=O)CC(S)CS, Ea = 65 ± 1 kcal/mol   reaction energy -10 ± 1 kcal/mol  ([1,3] hydrogen shift)
* C=C(S)/C=C(/C)O.S, Ea = 73 ± 1 kcal/mol   reaction energy +16 ± 1 kcal/mol  (loss of hydrogen sulfide)
* C/C(O)=C/CS.C=S, Ea = 83 ± 1 kcal/mol   reaction energy +28 ± 1 kcal/mol
* C/C(O)=C/C=S.CS, Ea = 84 ± 1 kcal/mol   reaction energy +9 ± 1 kcal/mol  (loss of methanethiol)

Start: C/N=C(/CO)C(O)F
* C/N=C(\C=O)CO.F, Ea = 48 ± 1 kcal/mol   reaction energy +11 ± 1 kcal/mol  (loss of hydrogen fluoride)
* C/N=C/CO.O=CF, Ea = 89 ± 1 kcal/mol   reaction energy +5 ± 1 kcal/mol
* C/N=C\C(O)F.C=O, Ea = 101 ± 1 kcal/mol   reaction energy +25 ± 1 kcal/mol  (loss of formaldehyde)

Start: C[C@@H]1CS[C@]1(C)OC=O
* CC(=O)C(C)CSC=O, Ea = 44 ± 1 kcal/mol   reaction energy -6 ± 1 kcal/mol
* C=C(OC=O)C(C)CS, Ea = 59 ± 2 kcal/mol   reaction energy +7 ± 1 kcal/mol
* CC(=S)C(C)COC=O, Ea = 68 ± 2 kcal/mol   reaction energy +1 ± 1 kcal/mol
* C=CC.CC(=S)OC=O, Ea = 73 ± 2 kcal/mol   reaction energy +28 ± 1 kcal/mol  (retro-[2+2] cycloaddition)
* CC(=O)SCC(C)C=O, Ea = 79 ± 1 kcal/mol   reaction energy -5 ± 1 kcal/mol

Start: NC(=S)N=O.NC(Br)/N=C/F
* N/C(Br)=N/[C@@H](F)[C@@](N)(S)N=O, Ea = 29 ± 1 kcal/mol   reaction energy -17 ± 1 kcal/mol  (addition)
* N=C(N=O)S[C@@H](F)N[C@H](N)Br, Ea = 31 ± 1 kcal/mol   reaction energy -4 ± 1 kcal/mol  (addition)
* N/C(Br)=N\[C@@H](F)S[C@H](N)N=O, Ea = 34 ± 1 kcal/mol   reaction energy -10 ± 1 kcal/mol  (addition)

Start: CC/C(=C(/C)ON)C(C)C
* C.C=C(ON)/C(=C/C)CC, Ea = 78 ± 1 kcal/mol   reaction energy +16 ± 1 kcal/mol  (loss of methane)
* C.C=C(ON)/C(=C\C)CC, Ea = 87 ± 1 kcal/mol   reaction energy +18 ± 1 kcal/mol  (loss of methane)